Calculated relative energies of isomers, eV (gas phase, electronic energies; best shapes found; machine-learned potential, ±0.03 eV)

isomer,energy
CC1=CNC(O)(Br)CS1,0.00
C[C@@H]1C=N[C@](O)(Br)CS1,0.20
CC(C=N)SCC(=O)Br,0.26
C/C=C/NC(O)(Br)C=S,0.97

---

isomer,energy
C=CCC(Br)(OCC)C(C)=O,0.00
C=C/C=C(\OCC)C(Br)OC,1.00
C=CC/C(=C/OCBr)OCC,1.08
C=CC/C(OCC)=C(\Br)OC,1.25